Isomers by computed energy, kJ/mol (electronic energies, gas phase; best shapes found; ±3 kJ/mol)

isomer,energy
CSOC(=O)CC=O,0
CS(=O)/C(O)=C/C=O,57
CS(=O)C(=O)CC=O,60
CS(=O)C(=O)/C=C/O,69

isomer,energy
O=C(F)CC(=O)F,0
O=C(F)/C=C(\O)F,27
O=C(F)/C=C(/O)F,72
C=C(F)OC(=O)F,102

isomer,energy
C[C@@H]1CB[C@H](CF)C1,0
B/C=C(/C)CCCF,81
BC(CF)CC(=C)C,103

isomer,energy
O=C(/C=C(\O)CF)c1ccncc1,0
O=C(CF)CC(=O)c1ccncc1,18
O=C1C/C(=C\F)OC12C=CN=CC2,169
O=C1C[C@@]2(CF)O[C@H]3C=C1[C@@H]2C=N3,198

isomer,energy
C=C1OC(=C=C=O)CS1,0
O=C1C#CCSC(=O)C1,31
C#CSCC(O)=C=C=O,101
O=C=C1C[C@@]23O[C@@]12CS3,216

isomer,energy
O=NC1(OCF)CNC1=O,0
O=C=NC/C(COF)=N\O,200
C=NC(=O)/C(COF)=N\O,269
O=NC1(COF)CNC1=O,299